Addition: 10 computed examples (electronic energies, gas phase; relative to separate molecules; closed-shell steps only)

reaction energy in kcal/mol
- C=CN(C)C.CP(C)C1CO1 → C[NH+](C)[CH-]CC1(P(C)C)CO1: 31.1 ± 0.8
- N#CC1CO1.OO → N=C(OO)C1CO1: -18.2 ± 0.5
- FB(F)F.N#CC1CO1 → F[B-](F)(F)N[C]C1C=[O+]1: 73.4 ± 2.1
- C=CC1CO1.c1c[nH]cn1 → C=C[C@@H]1O[C@@H]1[C@@H]1N=CCN1: 1.6 ± 0.7
- C=CC=C.CC(=O)NC1CO1 → C/C=C\CCC(=O)NC1CO1: -21.9 ± 0.8
- Br.C=CC1CO1 → C[C@@H](Br)[C@@H]1CO1: -23.1 ± 0.5
- C=C(F)C=O.CP(C)CC=N → CP(C)/C=C/NCC(F)C=O: -15.3 ± 0.8
- C#[N+][O-].COCC1CO1 → COC[C@@H]1O[C@H]1/C=N\O: -35.7 ± 0.6
- C1=CCC=C1.NC1CO1 → N[C@@H]1O[C@H]1[C@H]1C=CCC1: -22.8 ± 0.6
- C1O[C@@H]1[C@H]1CO1.C=CC=C → C/C=C\C[C@@H]1O[C@@H]1[C@H]1CO1: -24.4 ± 0.4